Easiest calculated reactions found for C#CCN=[N+]=[N-], by partner (gas phase, no zero-point energy; relative to separate molecules; ±0.7 kcal/mol)

| partner | products | barrier (kcal/mol) | reaction energy (kcal/mol) |
|---|---|---|---|
| formonitrile oxide | [N-]=[N+]=NCc1cnoc1 | 13.4 | -79.7 |
| methyl azide | Cn1nncc1CN=[N+]=[N-] | 18.1 | -71.2 |
| hydrazoic acid | [N-]=[N+]=NCc1cnn[nH]1 | 19.9 | -65.2 |
| phosphine | C#CCN/N=N\P | 32.7 | -8.4 |
| phenol | C#CCN1N=N[C@@H]2C=CC=C[C@@]21O | 34.8 | 4.4 |